[4+2] cycloaddition: 10 computed examples (gas phase, no zero-point energy; relative to separate molecules; closed-shell steps only)

(barrier, reaction energy; kJ/mol)
CC(=O)OC=O.c1ccoc1 | C[C@@]1(OC=O)O[C@@H]2C=C[C@H]1O2 | 137 ± 2 | +36 ± 2
C#N.O=CCc1ccccc1 | O=CC[C@]12C=C[C@H](C=C1)N=C2 | 194 ± 3 | +103 ± 4
CCC=O.c1ccncc1 | CCC1OC2C=CN1C=C2 | 215 ± 3 | +146 ± 3
C=CC(=C)C.Clc1ccco1 | C=C[C@@]1(C)C[C@@]2(Cl)C=C[C@@H]1O2 | 105 ± 3 | -48 ± 3
C=P.O=Cc1ccncc1 | O=CC12C=CN(C=C1)PC2 | 114 ± 3 | +4 ± 3
Nc1ccccc1.O=CO | NC1=C[C@@H]2C=C[C@H]1O[C@H]2O | 235 ± 3 | +150 ± 3
C1=CCC=C1.CC#Cc1ccco1 | CC1=C=C2OC=C[C@@H]2[C@@H]2CC=C[C@H]12 | 137 ± 2 | +3 ± 2
O=CO.c1ccoc1 | O[C@@H]1O[C@@H]2C=C[C@H]1O2 | 159 ± 1 | +79 ± 1
CSc1ccco1.Nc1ccccc1 | CS[C@@]12C=C[C@@H](O1)[C@@H]1C=CC(N)=C[C@@H]12 | 173 ± 4 | +76 ± 4
C#Cc1ccco1.C=P | C1=CPCC2C=COC=12 | 53 ± 3 | -54 ± 3